Isomers, calculated energies in kJ/mol (electronic energies, gas phase; best shapes found)

| isomer | energy |
|---|---|
| O=NOC1C=CC=CO1 | 0 |
| O=[N+]([O-])C1C=COC=C1 | 7 ± 3 |
| O=NOC1C=COC=C1 | 11 ± 3 |
| O=NOC1C=C[CH-][O+]=C1 | 146 ± 3 |

| isomer | energy |
|---|---|
| CC1C=COC=C1 | 0 |
| C=C/C(C)=C\C=O | 9 ± 1 |
| CC1=C[C@H]2O[C@H]2C1 | 41 ± 1 |
| C#CC(C)CC=O | 86 ± 1 |
| C1O[C@H]2C[C@H]3[C@@H]1[C@H]32 | 98 ± 1 |